Computed barriers and reaction energies (electronic energies, gas phase; relative to separate molecules; products apart, ions in contact; from a machine-learned potential)

reactant: N[C@@:1]12C=CC[C@:2]1(O)[C@@H:3]2[Cl:4]
product: [Cl-:4].[NH2+]=[C:1]1C=CC[C:2](O)=[CH:3]1
bonds: broken C1–C2, C3–Cl4
reaction energy: -27.1 ± 0.6 kcal/mol
barrier: 16.5 ± 0.7 kcal/mol

reactant: N[C@@]12C=CC[C@:1]1([OH:2])[C@@H:3]2Cl
product: NC1([CH2:3]Cl)C=CC[C:1]1=[O:2]
bonds: broken C1–C3, O2–H4; formed C3–H4
reaction energy: -22.4 ± 0.6 kcal/mol
barrier: 62.7 ± 2.1 kcal/mol

reactant: N[C@@:1]12C=C[CH2:2][C@:3]1([OH:4])[C@@H:5]2Cl
product: N[C:1]1=CC=[CH:2]/[C:3]1=[CH:5]\Cl.[OH2:4]
bonds: broken C1–C5, C2–H6, C3–O4; formed O4–H6
reaction energy: -3.7 ± 0.6 kcal/mol
barrier: 79.5 ± 0.6 kcal/mol

reactant: N[C@@]12C=C[CH2:1][C@:2]1([OH:3])[C@@H]2Cl
product: N[C@]1(/C=C\[CH3:1])[C@@H](Cl)[C:2]1=[O:3]
bonds: broken C1–C2, O3–H4; formed C1–H4
reaction energy: 25.2 ± 0.6 kcal/mol
barrier: 95.4 ± 0.6 kcal/mol

reactant: CSC#CC[NH2:1].N1S[CH:3]=C1[NH2:2]
product: CSC#CC[NH2:1].N1S[CH2:3]C1=[NH:2]
bonds: broken N1–H4, N2–H5; formed N1–H5, H4–C3
reaction energy: -7.6 ± 0.8 kcal/mol
barrier: 30.9 ± 0.8 kcal/mol